Lowest calculated barriers found (gas phase, electronic energies; reactants and products apart; closed-shell steps only; from a machine-learned potential)

**C=C=CS(C)(=O)=O.NO**

| product | barrier (kJ/mol) | reaction energy (kJ/mol) | kind |
|---|---|---|---|
| C=C(C=S(C)(=O)[O-])[NH2+]O | 40 ± 3 | -9 ± 3 | addition |
| C=C=CS(C)(=O)(O)NO | 223 ± 3 | 186 ± 3 | addition |
| C=CC(ON)S(C)(=O)=O | 242 ± 3 | -116 ± 3 | addition |

**C=C=CCN.CN(C)C**

| product | barrier (kJ/mol) | reaction energy (kJ/mol) | kind |
|---|---|---|---|
| C=C(C)C(CN)N(C)C | 302 ± 3 | -148 ± 3 |  |

**CS(=O)CC(O)O**

| product | barrier (kJ/mol) | reaction energy (kJ/mol) | kind |
|---|---|---|---|
| O=CO.[CH2-][S+](C)O | 166 ± 2 | 131 ± 2 | loss of formic acid |
| CS(=O)CC=O.O | 211 ± 2 | 64 ± 2 | loss of water |
| [CH2-][S+](O)CC(O)O | 226 ± 2 | 120 ± 2 | [1,3] hydrogen shift |
| C[S+](O)[CH-]C(O)O | 226 ± 2 | 128 ± 2 | [1,3] hydrogen shift |
| CS(=O)/C=C/O.O | 266 ± 2 | 92 ± 2 | loss of water |

**C=C=C.CN(C)C**

| product | barrier (kJ/mol) | reaction energy (kJ/mol) | kind |
|---|---|---|---|
| C#CC.CN(C)C | 169 ± 2 | -6 ± 2 | hydrogen shift, carried by another molecule |
| C=CCCN(C)C | 182 ± 2 | -144 ± 2 | addition |

**C/C=C(N)\C=C(/C)CBr**

| product | barrier (kJ/mol) | reaction energy (kJ/mol) | kind |
|---|---|---|---|
| CCC(=N)/C=C(\C)CBr | 269 ± 3 | -7 ± 3 | [1,3] hydrogen shift |
| C/[C-]=C([NH3+])\C=C(/C)CBr | 300 ± 3 | 284 ± 3 | [1,3] hydrogen shift |
| C/C=C([NH3+])\[C-]=C(/C)CBr | 309 ± 3 | 288 ± 3 | [1,3] hydrogen shift |

**C=C=COC(C)=O.[SiH4]**

| product | barrier (kJ/mol) | reaction energy (kJ/mol) | kind |
|---|---|---|---|
| C=C=COC(C)O[SiH3] | 166 ± 2 | -101 ± 2 | addition |
| C=C=CO[SiH3].CC=O | 189 ± 2 | -60 ± 2 |  |
| C=CC([SiH3])OC(C)=O | 191 ± 2 | -173 ± 2 | addition |
| CC(=O)O/C=C(\C)[SiH3] | 201 ± 9 | -206 ± 2 | addition |
| CC(=O)O/C=C(/C)[SiH3] | 207 ± 9 | -201 ± 2 | addition |
| C=C([SiH3])COC(C)=O | 213 ± 2 | -189 ± 2 | addition |

**C[C@H](O)[C@@H]1CO1**

| product | barrier (kJ/mol) | reaction energy (kJ/mol) | kind |
|---|---|---|---|
| CC(O)CC=O | 249 ± 8 | -97 ± 1 |  |

**C=C=CC#CC.[SiH4]**

| product | barrier (kJ/mol) | reaction energy (kJ/mol) | kind |
|---|---|---|---|
| C=CC=C=C(C)[SiH3] | 149 ± 2 | -189 ± 2 | addition |
| C=C([SiH3])C=C=CC | 158 ± 2 | -180 ± 2 | addition |
| CC#C/C=C/C[SiH3] | 166 ± 2 | -186 ± 2 | addition |
| C=CC([SiH3])C#CC | 176 ± 2 | -170 ± 2 | addition |
| C/C=C1C=C\1C[SiH3] | 188 ± 2 | -84 ± 2 |  |
| C=C=C/C([SiH3])=C\C | 228 ± 2 | -179 ± 2 | addition |

**C=CO/C(=C\NC)C(=C)N**

| product | barrier (kJ/mol) | reaction energy (kJ/mol) | kind |
|---|---|---|---|
| C=C(N)[C@]1(/C=N/C)O[C@H]1C | 173 ± 3 | -3 ± 3 |  |
| CN/C=C1\O[C@@H]2C[C@@]1(N)C2 | 199 ± 9 | 5 ± 3 |  |

**CC(=O)B1SC1C(F)F**

| product | barrier (kJ/mol) | reaction energy (kJ/mol) | kind |
|---|---|---|---|
| CC(=O)B(F)S/C=C\F | 94 ± 3 | -144 ± 3 |  |
| C[B-]1(C#[O+])SC1C(F)F | 101 ± 3 | -67 ± 3 | [1,2] shift of a group |
| CC(=O)[BH-]1[S+]=C1C(F)F | 231 ± 3 | 99 ± 3 | [1,2] hydrogen shift |
| CC(=O)[B-]1(C(F)F)C=[S+]1 | 267 ± 3 | 81 ± 3 | [1,2] shift of a group |
| C=C(O)B1SC1C(F)F | 271 ± 3 | 10 ± 3 | [1,3] hydrogen shift |
| CC1(O)SB1C=C(F)F | 280 ± 3 | 9 ± 3 |  |
| CC(=O)B1S/C1=C\F.F | 306 ± 3 | 106 ± 3 | loss of hydrogen fluoride |
| CC(=O)B1S/C1=C/F.F | 316 ± 3 | 114 ± 3 | loss of hydrogen fluoride |

**CC(O)c1ccc(C(F)(F)F)cc1**

| product | barrier (kJ/mol) | reaction energy (kJ/mol) | kind |
|---|---|---|---|
| C[C@H]1O[C@]12C=CC(C(F)(F)F)=CC2 | 343 ± 4 | 172 ± 4 |  |
| CC=O.FC(F)(F)c1ccccc1 | 376 ± 4 | 63 ± 4 | loss of acetaldehyde |

**C=C=CC1CCC1.CBC**

| product | barrier (kJ/mol) | reaction energy (kJ/mol) | kind |
|---|---|---|---|
| C=C(CC1CCC1)B(C)C | 5 ± 3 | -193 ± 3 | addition |
| C=CC(B(C)C)C1CCC1 | 12 ± 3 | -179 ± 3 | addition |